Easiest reactions found, calculated (electronic energies, gas phase; products in contact; machine-learned potential)

Reactant: [NH2+]=C(CF)Cc1ccc(Cl)cc1
Product: NC([CH+]c1ccc(Cl)cc1)CF
Barrier: 42.5 ± 0.8 kcal/mol
Reaction energy: 32.4 ± 0.8 kcal/mol

Reactant: [NH2+]=C(CF)Cc1ccc(Cl)cc1
Product: F.N=C1CC2(C=C[C+](Cl)C=C2)C1
Barrier: 84.5 ± 0.8 kcal/mol
Reaction energy: 51.8 ± 0.9 kcal/mol

Reactant: [NH2+]=C(CF)Cc1ccc(Cl)cc1
Product: FC/C=[NH+]/Cc1ccc(Cl)cc1
Barrier: 91.8 ± 0.8 kcal/mol
Reaction energy: 11.3 ± 0.8 kcal/mol

Reactant: [NH2+]=C(CF)Cc1ccc(Cl)cc1
Product: FC/C=[NH+]\Cc1ccc(Cl)cc1
Barrier: 102.7 ± 2.2 kcal/mol
Reaction energy: 15.8 ± 0.8 kcal/mol

Reactant: [NH2+]=C(CF)Cc1ccc(Cl)cc1
Product: CF.[NH+]#CCc1ccc(Cl)cc1
Barrier: 105.2 ± 0.8 kcal/mol
Reaction energy: 26.9 ± 0.8 kcal/mol